Computed reactions, easiest found (electronic energies, gas phase; products apart, ions in contact; closed-shell steps only; from a machine-learned potential)

product, reaction energy, barrier (kcal/mol)

**C=CCC(C)(F)F**
C=C/C=C(/C)F.F	18 ± 1	64 ± 1  (loss of hydrogen fluoride)
C=CCC(=C)F.F	25 ± 1	65 ± 1  (loss of hydrogen fluoride)
C=C/C=C(\C)F.F	19 ± 1	66 ± 1  (loss of hydrogen fluoride)
C=C(F)F.C=CC	35 ± 1	72 ± 1  (loss of propene)
C=C(C)F.C=CF	35 ± 1	93 ± 2
C=CC(C)(F)CF	11 ± 1	98 ± 1
FC1(F)CCCC1	-14 ± 1	109 ± 1


**N[C@H]1C[C@](O)(CBr)[C@@]1(N)S**
C=C(O)CC(N)C(=[NH2+])S.[Br-]	10 ± 1	44 ± 1  (loss of bromide)
Br.N[C@H]1CCC(=O)[C@@]1(N)S	-10 ± 1	45 ± 1  (loss of hydrogen bromide)
N[C@H]1C/C(=C\Br)[C@@]1(N)S.O	19 ± 1	76 ± 1  (loss of water)
C[C@H](N)[C@](N)(S)C(=O)CBr	-11 ± 1	79 ± 1


**C=C([O-])COC(C)=O**
C=C(O)COC(=C)[O-]	4 ± 1	18 ± 1  ([1,6] hydrogen shift)
C=C(O)[CH-]OC(C)=O	29 ± 1	47 ± 1  ([1,3] hydrogen shift)
[CH-]=C(O)COC(C)=O	40 ± 1	62 ± 1  ([1,3] hydrogen shift)


**C/C([O-])=C/c1ccc(C#N)cc1**
C=C(O)[CH-]c1ccc(C#N)cc1	25 ± 1	56 ± 1  ([1,3] hydrogen shift)
[CH-]=C(C)Oc1ccc(C#N)cc1	68 ± 1	77 ± 1  ([1,3] shift of a group)